Calculated start, saddle point and product (gas phase, no zero-point energy; ±3 kJ/mol)

COP(C)(=O)OCCl → COP1(C)(O)OC1Cl

16
reactant, positions in Å
C -0.68 -1.26 1.82
P -0.21 -0.54 0.27
O 0.10 -1.43 -0.85
O -1.39 0.47 0.03
C -1.58 1.06 -1.27
O 1.06 0.35 0.70
C 2.16 0.46 -0.16
Cl 1.99 1.84 -1.27
H 0.11 -1.92 2.16
H -1.60 -1.83 1.68
H -0.85 -0.48 2.56
H -0.88 1.88 -1.41
H -2.60 1.43 -1.29
H -1.44 0.30 -2.04
H 2.26 -0.43 -0.77
H 3.03 0.65 0.45

16
transition state, 257 kJ/mol above the reactant
C -0.20 -1.22 1.67
P -0.13 -0.23 0.21
O 0.20 -1.09 -1.05
O -1.59 0.27 0.04
C -1.92 1.12 -1.09
O 0.80 0.99 0.36
C 2.17 0.27 0.07
Cl 2.82 1.16 -1.34
H 0.79 -1.61 1.87
H -0.90 -2.05 1.52
H -0.54 -0.61 2.51
H -1.25 1.98 -1.10
H -2.94 1.43 -0.94
H -1.82 0.56 -2.01
H 1.20 -1.05 -1.00
H 2.76 0.62 0.91

16
product, +189 kJ/mol relative to the reactant
C -0.03 -1.21 1.58
P 0.12 -0.14 0.14
O 0.29 -0.91 -1.24
O -1.46 0.11 0.00
C -1.95 0.96 -1.03
O 0.61 1.38 0.26
C 1.80 0.52 0.36
Cl 2.91 0.73 -1.00
H 0.77 -1.95 1.56
H -1.00 -1.68 1.62
H 0.11 -0.59 2.47
H -1.49 1.95 -0.97
H -3.02 1.06 -0.87
H -1.77 0.53 -2.01
H 1.21 -0.93 -1.53
H 2.35 0.70 1.28

Changing bonds at start, saddle and product (Å; atoms numbered as listed): C7–H15 1.08, 1.95, 2.45; P2–C7 2.61, 2.36, 1.82; O3–H15 2.39, 1.00, 0.96


COP(C)(=O)OCP(C)C → C=P(O)(OC)OCP(C)C ([1,3] hydrogen shift)

24
reactant, positions in Å
C 1.74 0.41 1.78
P 1.46 -0.51 0.27
O 2.60 -0.53 -0.63
O 0.93 -1.93 0.74
C 1.89 -2.95 1.04
O 0.16 0.11 -0.38
C -1.15 -0.02 0.21
P -2.41 1.00 -0.65
C -1.51 2.60 -0.70
C -2.12 0.43 -2.37
H 2.58 -0.02 2.31
H 0.87 0.41 2.42
H 1.99 1.44 1.51
H 2.66 -2.98 0.27
H 2.34 -2.77 2.01
H 1.35 -3.89 1.06
H -1.45 -1.07 0.18
H -1.11 0.29 1.26
H -0.51 2.49 -1.12
H -2.08 3.30 -1.30
H -1.44 3.01 0.31
H -2.50 -0.58 -2.49
H -2.67 1.09 -3.05
H -1.06 0.45 -2.64

24
transition state, 263 kJ/mol above the reactant
C 1.69 0.25 1.93
P 1.23 -0.53 0.49
O 2.54 -0.34 -0.27
O 0.84 -2.05 0.69
C 1.80 -2.94 1.29
O 0.05 -0.02 -0.42
C -1.29 -0.01 0.12
P -2.40 1.13 -0.82
C -1.36 2.64 -0.77
C -2.05 0.55 -2.52
H 2.83 0.03 0.87
H 1.46 -0.22 2.89
H 1.55 1.32 1.92
H 2.72 -2.94 0.71
H 2.01 -2.63 2.32
H 1.35 -3.92 1.28
H -1.69 -1.02 0.08
H -1.26 0.31 1.16
H -0.35 2.44 -1.12
H -1.82 3.39 -1.41
H -1.33 3.03 0.24
H -2.48 -0.44 -2.67
H -2.52 1.23 -3.22
H -0.98 0.51 -2.72

24
product, +168 kJ/mol relative to the reactant
C 1.46 0.22 2.08
P 1.20 -0.45 0.61
O 2.37 -0.14 -0.42
O 0.94 -2.01 0.71
C 1.85 -2.85 1.42
O 0.03 -0.06 -0.39
C -1.32 -0.05 0.11
P -2.41 1.08 -0.85
C -1.37 2.59 -0.78
C -2.00 0.51 -2.55
H 3.19 -0.01 0.07
H 1.00 -0.23 2.95
H 1.79 1.24 2.15
H 2.82 -2.86 0.91
H 1.99 -2.50 2.44
H 1.43 -3.84 1.41
H -1.72 -1.06 0.06
H -1.32 0.27 1.15
H -0.35 2.40 -1.11
H -1.82 3.36 -1.42
H -1.36 2.98 0.24
H -2.44 -0.48 -2.71
H -2.45 1.19 -3.27
H -0.93 0.46 -2.71

Bond lengths, start to saddle to product (Å; atoms in order): C1–H11 1.09, 1.58, 2.66; O3–H11 2.98, 1.23, 0.96